Lowest calculated barriers found (gas phase, no zero-point energy; relative to separate molecules; products apart, ions in contact; from a machine-learned potential)

**C=CC(=C)C.OCCCCCl**

| product | reaction energy (kJ/mol) | barrier (kJ/mol) |
|---|---|---|
| C=CC(C)(C)OCCCCCl | -57 ± 3 | 216 ± 3 |
| C=CC(C)(C)C(Cl)CCCO | -86 ± 3 | 229 ± 9 |
| C=CC(C)COCCCCCl | -44 ± 3 | 249 ± 3 |
| C=CC(C)(C)C(CCl)CCO | -66 ± 3 | 370 ± 3 |

**CC(C)=C(O)C1(C)OC[SiH2]1**

| product | reaction energy (kJ/mol) | barrier (kJ/mol) |
|---|---|---|
| CC(C)=C=C(C)OC[SiH2]O | -95 ± 3 | 159 ± 3 |
| C/C([SiH2]C=O)=C(\O)C(C)C | -63 ± 3 | 216 ± 3 |
| CC(C)C(=O)C1(C)OC[SiH2]1 | -36 ± 3 | 264 ± 3 |
| C=C([SiH2]CO)C(O)=C(C)C | -35 ± 3 | 266 ± 3 |

**C=[N+](C)[O-].COC(C)Cl**

| product | reaction energy (kJ/mol) | barrier (kJ/mol) |
|---|---|---|
| C=[N+](C)OC(C)OC.[Cl-] | 45 ± 3 | 97 ± 3 |
| CC(Cl)OCCN(C)O | -92 ± 3 | 196 ± 3 |
| C=NC.CC(Cl)[O+](C)[O-] | 292 ± 3 | 320 ± 3 |
| C=N[O-].CC(Cl)[O+](C)C | 250 ± 3 | 356 ± 3 |